Easiest computed reactions found for O=C(O)CCC(=O)F, by partner (gas phase, electronic energies; reactants and products apart; closed-shell steps only; machine-learned potential, ±0.7 kcal/mol)

| partner | products | barrier (kcal/mol) | reaction energy (kcal/mol) |
|---|---|---|---|
| formic acid | O=COC(O)(F)CCC(=O)O | 13.8 | -3.0 |
| phosphaethene | CPOC(=O)CCC(=O)F | 13.9 | -33.6 |
| dimethylamine | CN(C)C(=O)CCC(=O)O.F | 15.9 | -11.9 |
| methylborane | CBOC(=O)CCC(=O)F.[H][H] | 19.3 | -22.0 |
| vinyl alcohol | O=CCC(O)(F)CCC(=O)O | 22.2 | -16.2 |
| pyrrole | O=C(F)CCC(=O)OC1CC=CN1 | 31.5 | 6.4 |
| hydrogen chloride | O=C(F)CCC(O)(O)Cl | 31.9 | 5.6 |
| hydrogen fluoride | O=C(F)CCC(O)(O)F | 33.5 | 2.5 |
| water | F.O=C(O)CCC(=O)O | 33.7 | -4.7 |
| phenol | O=C(F)CCC(O)(O)C1C=CC=CC1=O | 34.4 | 17.6 |
| furan | O=C(O)CC[C@@]1(F)O[C@H]2C=C[C@@H]1O2 | 34.7 | 13.6 |
| methanethiol | CSC(=O)CCC(=O)O.F | 34.9 | -4.5 |
| hydroxylamine | F.NOC(=O)CCC(=O)O | 36.6 | -8.4 |
| ethanol | CCOC(O)(F)CCC(=O)O | 39.0 | -9.3 |
| hydrogen sulfide | F.O=C(O)CCC(=O)S | 40.5 | 0.6 |
| nitrone | C=NC.O=C(O)CCOC(=O)F | 56.2 | -30.9 |